Isomers by computed energy, kcal/mol (electronic energies, gas phase; best shapes found; ±0.5 kcal/mol)

CCCC(C)(C)OC(C)=O  0.0
CC(=O)C(C)CC(C)(C)O  7.8
C=C(O)OC(C)(C)CCC  28.5

---

CCC(=O)C(C)Cl  0.0
C=C(OC)C(C)Cl  20.6
C[C@H](Cl)[C@H]1CCO1  22.8
C/C=C(\CCl)OC  23.6
CO/C(C)=C(/C)Cl  24.6

---

C/N=C1\NCC(O)N1C  0.0
C/N=C(\NC)N(C)C=O  2.2
C/N=C(\NC)NCC=O  11.6
C/N=C(/NC)NCC=O  13.0
C/N=C1\[N-]CC(O)[NH+]1C  33.4

---

S=C1OC[SiH]1Cl  0.0
O=C[SiH](Cl)C=S  3.1
SC1=[Si](Cl)CO1  30.7